Hydrogen shift: 10 computed examples (electronic energies, gas phase; closed-shell steps only; machine-learned potential, ±0.7 kcal/mol)

barrier in kcal/mol
CCC1=C=NCCC1C | CC[C@@H]1C#[N+][CH-]C[C@@H]1C | 52.4
CC1=CNN(C)C1 | CC1=C[NH2+]N(C)[CH-]1 | 68.8
N=C1C=NC(=S)CC1 | N=C1C=[NH+]C([S-])=CC1 | 85.6
C#C/C=C1/NC(C)(F)NO1 | C#C/C=C1/[N-]C(C)(F)[NH2+]O1 | 65.4
C[C@@H]1CCN[C@H]1C | C[C@@H]1[CH-]C[NH2+][C@H]1C | 75.7
C/C=N\CC1(CC)CCO1 | C/C=N\CC1(CC)[CH-]C[OH+]1 | 92.8
CN[C@@H](N)[C@H]1N=C(F)ON1 | CN[C@@H](N)[C@@H]1[N-]OC(F)=[NH+]1 | 73.5
C[C@@H]1C[C@@H]2PSN2C1 | CC1CC2[P-]S[NH+]2C1 | 47.4
C[C@@]1(NO)C[C@H]2C[C@@H]1CN2 | C[C@@]1(NO)[CH-][C@H]2C[C@@H]1C[NH2+]2 | 66.8
C1CC[C@@H]2PNCN[C@H]2C1 | [CH-]1CCC[C@@H]2PNC[NH2+][C@@H]12 | 86.0